Computed reactions and their energies (electronic energies, gas phase; products apart; closed-shell steps only; ±3 kJ/mol)

Start: CCC(=O)P1CC1

| product | reaction energy (kJ/mol) | kind |
|---|---|---|
| CCC1=PCCO1 | -11 | [1,3] shift of a group |
| C=C/P=C(\O)CC | +44 |  |
| C=C.CCP=C=O | +95 | loss of ethylene |
| C=CPC(=O)CC | +28 |  |
| C/C=C(/O)P1CC1 | +49 | [1,3] hydrogen shift |

* * *

Start: C=N[C@H]1OCC(=O)P[C@H]1F

| product | reaction energy (kJ/mol) | kind |
|---|---|---|
| C=NC1C=PC(=O)CO1.F | +35 | loss of hydrogen fluoride |
| C=NC1C=[PH](F)C(=O)CO1 | -3 | [1,2] shift of a group |
| C/N=C/C(F)PC(=O)C=O | +12 |  |
| C=NC(=O)C(F)PC(=C)O | +11 |  |
| O=C1CO[C@@H]2NCP1[C@H]2F | -68 |  |
| C=NC(OCC=O)C(F)=P | +103 |  |
| C=N[C@]12OC[C@@]1(O)P[C@H]2F | +103 |  |

* * *

Start: CC(Cl)(C=O)SN

| product | reaction energy (kJ/mol) | kind |
|---|---|---|
| CC(N)(C=O)SCl | -16 |  |
| CC(=S)Cl.NC=O | -17 |  |
| C[C@]1(Cl)SN[C@H]1O | +39 |  |

* * *

Start: C=C=CC(CC)(CN)OC

| product | reaction energy (kJ/mol) | kind |
|---|---|---|
| C=C1[CH-]C(CC)(OC)C[NH2+]1 | +79 | ring closure (ring of 5) |
| C=C/C=C(/CC)CN.C=O | -15 | loss of formaldehyde |
| C=C/C=C(/CC)OC.C=N | +25 |  |

* * *

Start: OB(O)/C=C\B(O)O

| product | reaction energy (kJ/mol) | kind |
|---|---|---|
| C=CB(O)OB(O)O | -91 |  |

* * *

Start: C#CC(C)(C#N)C(=O)N(C)C

| product | reaction energy (kJ/mol) | kind |
|---|---|---|
| C=C1CN(C)C(=O)C1(C)C#N | -166 |  |
| CC1=C=COC1(C#N)N(C)C | +216 |  |
| C#CC1(C)C(=N)CN(C)C1=O | -43 |  |
| C=C1CC1(C#N)C(=O)N(C)C | -7 |  |